Isomers by computed energy, kcal/mol (gas phase, electronic energies; best shapes found; machine-learned potential)

C=C(C#C/C(O)=C/N)[PH2]=O  0.0
C=C=C=C(OP)/C(O)=C/N  22.6 ± 0.7
CC#C/C(OP)=C(\[O-])C=[NH2+]  28.0 ± 0.7
C=C=C=C(O[PH-])C(=[OH+])CN  52.4 ± 2.1

C=C1[C@H](N)CN[C@@H]1O  0.0
C=C(C=O)C(N)CN  1.4 ± 0.6
C[C@@]12N[C@@H]1CN[C@@H]2O  7.5 ± 0.6
C=NC(O)/C(C)=C/N  9.2 ± 0.6